Calculated relative energies of isomers, kJ/mol (electronic energies, gas phase; best shapes found; from a machine-learned potential, ±3 kJ/mol)

C/N=C(\C)N(C)O/C=C(\C)S < C/N=C(\C)N(C)OCC(C)=S < C=C(S)CON(C)/C(C)=N/C < CN/C(C)=[N+](/C)O/C=C(\C)[S-]
0, 1, 27, 108

---

S=CC(Cl)=C(Cl)Cl < ClC1=CSC1(Cl)Cl < S=C=C(Cl)C(Cl)Cl < ClC(Cl)=C1SC1Cl < ClSC=C=C(Cl)Cl
0, 1, 9, 19, 62

---

CC(=O)N(CCO)N=O < CC(=O)NCCON=O < C/C(O)=N\CCON=O < CC(=O)N1CCON1O < C=C(O)NCCON=O
0, 13, 72, 119, 124

---

NCCC[N+](=O)[O-] < NCCCON=O < NCC/C=[N+](\[O-])O < NCC/C=[N+](/[O-])O
0, 15, 53, 61

---

C=CC(=C)/C=N\CCCl < C=C=C(/C=N/CC)CCl < C=C/C(=C/N1CC1)CCl < ClCC1=CCC1N1CC1 < C/C=C(/CCl)[C@@H]1[C@@H]2CN12
0, 30, 60, 98, 113

---

CC(=O)NCCC(C)(C)C < CC1NCCC(C)(C)CO1 < CC(C)(C)C[C@@H]1N[C@]1(C)O
0, 86, 132